Isomers by computed energy, kcal/mol (gas phase, no zero-point energy; best shapes found; from a machine-learned potential)

| isomer | energy |
|---|---|
| NC1=C(C=S)CC=N1 | 0.0 |
| NC1N=CCC1=C=S | 25.1 ± 0.6 |
| N/C=N/C=C\C=C=S | 28.1 ± 0.6 |
| N=CCC(=C=S)C=N | 34.0 ± 0.6 |
| N=C/N=C\CC=C=S | 40.7 ± 0.6 |
| N/C=N/CC=C=C=S | 46.5 ± 0.6 |
| N=C/N=C\CC#CS | 54.2 ± 0.6 |

---

| isomer | energy |
|---|---|
| C[C@@H]1SCN[C@@]1(O)Br | 0.0 |
| CC(SCN)C(=O)Br | 3.0 ± 0.6 |
| C[C@@H]1SC[NH2+][C@@]1([O-])Br | 12.3 ± 0.6 |
| C=N[C@@](O)(Br)[C@H](C)S | 16.8 ± 0.6 |

---

| isomer | energy |
|---|---|
| C/N=C1/C=C(Cl)CC1C | 0.0 |
| C=NC1=CCC(C)(Cl)C1 | 4.0 ± 0.6 |
| C/N=C1/C[C@]2(Cl)C[C@H]1C2 | 14.9 ± 0.6 |

---

| isomer | energy |
|---|---|
| CO[C@@]1(C)CCO[C@@]1(C)N | 0.0 |
| COC(C)(CCO)C(C)=N | 8.5 ± 0.7 |
| C=C(N)C(C)(CCO)OC | 13.0 ± 0.7 |
| CO[C@@]1(C)[C@@H](CO)[C@@]1(C)N | 21.9 ± 0.7 |

---

| isomer | energy |
|---|---|
| C=CCC(C=[N+](C)C)COC | 0.0 |
| COCC(C=[N+](C)C)C1CC1 | 4.2 ± 0.8 |
| CN(C)[C@@H]1CC=C[C@H]1[O+](C)C | 26.4 ± 0.8 |
| C=CCC(/C=[O+]/C)CN(C)C | 29.5 ± 0.8 |

---

| isomer | energy |
|---|---|
| CC[Si](OC)(SC)C(C)=N | 0.0 |
| CO[Si](C)(CSC)C(C)=N | 13.9 ± 0.7 |
| C=C(N)[Si](C)(CSC)OC | 14.4 ± 0.7 |

---

| isomer | energy |
|---|---|
| O=C1CNC(F)C1 | 0.0 |
| OC1=CC(F)NC1 | 11.5 ± 0.5 |
| OC1=CNC(F)C1 | 13.6 ± 0.5 |
| C=C(O)C/N=C\F | 22.5 ± 0.5 |
| C=C(O)C/N=C/F | 23.4 ± 0.5 |
| [O-]C1=CC(F)[NH2+]C1 | 38.4 ± 0.5 |
| O[C@@]12C[C@H](F)N1C2 | 44.5 ± 0.5 |

---

| isomer | energy |
|---|---|
| CN1C(=O)CCCC1=C=O | 0.0 |
| CNC(=O)CCC=C=C=O | 21.8 ± 0.7 |
| CN1C(=C=O)CCC=C1O | 23.4 ± 0.7 |
| C[N+]1=C(C=O)CCC=C1[O-] | 31.6 ± 2.1 |
| CNC(=C=O)CCC=C=O | 38.3 ± 0.7 |

---

| isomer | energy |
|---|---|
| CCC1(C(C)C)CN=N1 | 0.0 |
| C=C(C)C1(CC)CNN1 | 11.2 ± 0.6 |
| CCC12CNN1C2(C)C | 16.6 ± 0.6 |

---

| isomer | energy |
|---|---|
| C#CC#CC(N)(F)F | 0.0 |
| C#C/C=C1/NC1(F)F | 16.1 ± 0.6 |
| C=C=C=C1NC1(F)F | 24.4 ± 0.6 |
| C#CC1=[C-]C(F)(F)[NH2+]1 | 56.3 ± 0.6 |
| FC1(F)[C-]=C=C=C[NH2+]1 | 69.1 ± 0.6 |